Computed reactions, easiest found (gas phase, no zero-point energy; reactants and products apart; closed-shell steps only)

From C=CN(N)CCl.CC(C=O)CBr
→ C/C(=C/OC(C)N(N)CCl)CBr: activation energy 30.9 ± 0.8 kcal/mol   ΔE = -13.0 ± 0.8 kcal/mol  (addition)
→ C/C(=C/OCCN(N)CCl)CBr: activation energy 45.6 ± 0.8 kcal/mol   ΔE = -5.7 ± 0.8 kcal/mol  (addition)

* * *

From C1CC1C1CS1.O
→ OCC(S)C1CC1: activation energy 51.1 ± 0.5 kcal/mol   ΔE = -8.4 ± 0.5 kcal/mol

* * *

From C=CCC1CS1.[SiH4]
→ [SiH3]CCCC1CS1: activation energy 49.6 ± 0.5 kcal/mol   ΔE = -30.7 ± 0.5 kcal/mol  (addition)

* * *

From C[BH2-]O/C(C)=[O+]\CF
→ CBOC(C)OCF: activation energy 14.8 ± 0.6 kcal/mol   ΔE = -30.8 ± 0.6 kcal/mol  ([1,3] hydrogen shift)
→ BOC(C)(C)OCF: activation energy 31.3 ± 0.6 kcal/mol   ΔE = -20.7 ± 0.6 kcal/mol  ([1,3] shift of a group)
→ C=C(OCF)[OH+][BH2-]C: activation energy 78.8 ± 0.6 kcal/mol   ΔE = 31.6 ± 0.6 kcal/mol  ([1,3] hydrogen shift)

* * *

From CCC1CS1
→ CC/C=C\S: activation energy 57.8 ± 2.0 kcal/mol   ΔE = 3.5 ± 0.3 kcal/mol
→ CC/C=C/S: activation energy 58.1 ± 2.0 kcal/mol   ΔE = 3.9 ± 0.3 kcal/mol
→ C/C=C/CS: activation energy 59.5 ± 0.3 kcal/mol   ΔE = 3.2 ± 0.3 kcal/mol
→ C=C(S)CC: activation energy 60.3 ± 2.0 kcal/mol   ΔE = 2.4 ± 0.4 kcal/mol
→ C/C=C\CS: activation energy 60.8 ± 0.3 kcal/mol   ΔE = 4.4 ± 0.3 kcal/mol
→ CC1CCS1: activation energy 73.8 ± 2.0 kcal/mol   ΔE = 1.5 ± 0.4 kcal/mol

* * *

From C/N=C/C(C)(N)/N=C(\C)OC
→ C/N=C/C(C)=N/C(C)(N)OC: activation energy 60.7 ± 0.8 kcal/mol   ΔE = 4.5 ± 0.8 kcal/mol  ([1,3] shift of a group)
→ C=C(/C=N/C)/N=C(\C)OC.N: activation energy 66.7 ± 0.8 kcal/mol   ΔE = 12.0 ± 0.8 kcal/mol  (loss of ammonia)
→ C.C=C(/N=C(N)/C=N/C)OC: activation energy 70.5 ± 0.8 kcal/mol   ΔE = 12.3 ± 0.8 kcal/mol  (loss of methane)

* * *

From C=C1CC(C)=C(F)C1(Br)N=O
→ CC1=C(F)C(Br)=C(CN=O)C1: activation energy 17.6 ± 2.1 kcal/mol   ΔE = -2.6 ± 0.8 kcal/mol  ([1,3] shift of a group)
→ Br.C=C1C=C(C)C(F)=C1N=O: activation energy 36.8 ± 2.1 kcal/mol   ΔE = 9.2 ± 0.8 kcal/mol  (loss of hydrogen bromide)
→ C=C1CC(=C)[C@]2(Br)N(O)[C@]12F: activation energy 54.7 ± 0.9 kcal/mol   ΔE = 8.8 ± 0.8 kcal/mol
→ C#CC/C(C)=C(F)\C(Br)=N\O: activation energy 57.1 ± 0.8 kcal/mol   ΔE = 16.9 ± 0.8 kcal/mol
→ C=C1C[C@@]2(C)[C@@](Br)(N=O)[C@@]12F: activation energy 76.9 ± 0.8 kcal/mol   ΔE = 38.5 ± 0.8 kcal/mol
→ C=C1C[C@@]2(C)[C@](Br)(N=O)[C@@]12F: activation energy 77.3 ± 0.8 kcal/mol   ΔE = 32.7 ± 0.8 kcal/mol

* * *

From CC12CN(C(F)(F)C1)C2(Cl)Cl
→ CC1=C(Cl)N(CCl)C(F)(F)C1: activation energy 51.8 ± 2.3 kcal/mol   ΔE = -24.0 ± 0.8 kcal/mol
→ C[C@@]1(Cl)CC(F)(F)N2C[C@]21Cl: activation energy 57.5 ± 0.8 kcal/mol   ΔE = -12.2 ± 0.8 kcal/mol
→ C=C(C)CC(F)(F)N=C(Cl)Cl: activation energy 61.5 ± 0.8 kcal/mol   ΔE = -5.9 ± 0.8 kcal/mol
→ C=C1CN(C(Cl)Cl)C(F)(F)C1: activation energy 85.1 ± 0.8 kcal/mol   ΔE = -16.8 ± 0.8 kcal/mol

* * *

From N=CN=C(O)O.O[C@@H]1C=C[C@H]1S
→ O[C@H]1[C@H](S)[C@@H]2[C@H]1NC=NC2(O)O: activation energy 30.2 ± 0.8 kcal/mol   ΔE = -29.9 ± 0.8 kcal/mol  ([4+2] cycloaddition)
→ N[C@H](N=C(O)O)[C@@H]1C=C(S)[C@@H]1O: activation energy 34.9 ± 0.8 kcal/mol   ΔE = -18.2 ± 0.8 kcal/mol  (addition)
→ N=C=NC(O)(O)[C@H]1C[C@@H](S)[C@@H]1O: activation energy 59.0 ± 0.8 kcal/mol   ΔE = -14.4 ± 0.8 kcal/mol  (addition)

* * *

From B.N#Cc1ccc(C2CS2)cc1
→ B[C@]1(C#N)C=C[C@@H]([C@@H]2CS2)C=C1: activation energy 38.1 ± 0.9 kcal/mol   ΔE = 3.5 ± 0.9 kcal/mol  (addition)
→ B[C@@H]1C=C([C@@H]2CS2)CC=C1C#N: activation energy 38.4 ± 0.9 kcal/mol   ΔE = -1.5 ± 0.8 kcal/mol  (addition)
→ B[C@@H]1C=C(C#N)CC=C1[C@@H]1CS1: activation energy 39.5 ± 0.9 kcal/mol   ΔE = 0.5 ± 0.8 kcal/mol  (addition)
→ B[C@]1([C@@H]2CS2)C=C[C@@H](C#N)C=C1: activation energy 43.3 ± 0.9 kcal/mol   ΔE = 6.4 ± 0.8 kcal/mol  (addition)
→ [NH+]#CC1=CC=C([C@@H]2CS2)[C@H]2[BH2-][C@H]12: activation energy 54.5 ± 0.8 kcal/mol   ΔE = 22.6 ± 0.8 kcal/mol

* * *

From CC(=O)C1CS1.CS
→ CS[C@@](C)(O)[C@H]1CS1: activation energy 37.9 ± 0.6 kcal/mol   ΔE = -13.4 ± 0.6 kcal/mol  (addition)

* * *

From FCC1=CC[C@@H](F)[C@]12CS2
→ FCC1=C(CS)C(F)C=C1: activation energy 49.1 ± 0.7 kcal/mol   ΔE = 5.9 ± 0.7 kcal/mol
→ F.FCC1=CC=CC12CS2: activation energy 59.8 ± 0.7 kcal/mol   ΔE = 9.1 ± 0.7 kcal/mol  (loss of hydrogen fluoride)
→ FCC1=C2CS[C@H]1C[C@H]2F: activation energy 70.0 ± 0.7 kcal/mol   ΔE = 58.9 ± 2.1 kcal/mol  ([1,3] shift of a group)
→ CSC1=C(CF)C=CC1F: activation energy 76.0 ± 0.7 kcal/mol   ΔE = 5.7 ± 0.7 kcal/mol
→ C=C1C=C[C@@H](F)[C@]12CS2.F: activation energy 77.0 ± 0.7 kcal/mol   ΔE = 10.2 ± 0.7 kcal/mol  (loss of hydrogen fluoride)